Easiest reactions found, calculated (electronic energies, gas phase; relative to separate molecules; ±0.8 kcal/mol)

CC(S)P(C)C.O=C1NC1Br
→ CC(SC(=O)NCBr)P(C)C: barrier 38.2 kcal/mol   ΔE -59.9 kcal/mol